Calculated reaction energies (electronic energies, gas phase; products apart; closed-shell steps only; ±2 kJ/mol)

F[C:1]#C[C:2]1=COC=C[O:3]1 → F[C:1]1=C=[C:2]=CO/C=C\[O:3]1 ([1,3] shift of a group): broken C2–O3; formed C1–O3; energy change 43 kJ/mol

F[C:1]#CC1=[CH:2]O[CH:3]=[CH:4]O1 → F[C:1]1=C=C2O[C@@H:4]1[C@@H:3]1O[C@H:2]21 (rearrangement): formed C1–C4, C2–C3; energy change 244 kJ/mol

---

CC/C(P)=[C:1](\[OH:2])[F:3] → CCC(P)=[C:1]=[O:2].[FH:3] (loss of hydrogen fluoride): broken C1–F3, O2–H4; formed F3–H4; energy change 21 kJ/mol

CC/[C:1]([PH2:2])=[C:3](\O)F → CC[C@@H:1]1[PH:2][C@@:3]1(O)F (rearrangement): broken P2–H4; formed C1–H4, P2–C3; energy change 3 kJ/mol

CC/[C:1](P)=C(/F)[OH:2] → CC[CH:1](P)C(F)=[O:2] ([1,3] hydrogen shift): broken O2–H3; formed C1–H3; energy change -99 kJ/mol

F/C(=C(\P)[CH2:2][CH3:1])[OH:3] → FC(C(P)=[CH2:2])=[O:3].[CH4:1] (loss of methane): broken C1–C2, O3–H4; formed C1–H4; energy change -9 kJ/mol